Easiest calculated reactions found for O=C/C=C/CCO, by partner (gas phase, electronic energies; relative to separate molecules; closed-shell steps only; ±0.7 kcal/mol)

| partner | products | barrier (kcal/mol) | reaction energy (kcal/mol) |
|---|---|---|---|
| hydrogen chloride | OCC/C=C/C(O)Cl | 20 | -7 |
| formonitrile oxide | O=C[C@H]1C=NO[C@@H]1CCO | 12 | -42 |
| N,N-dimethylvinylamine | C[C@H]([C@H](C=O)/C=C\CO)N(C)C | 28 | -13 |
| furan | OCC/C=C/[C@H]1O[C@@H]2C=C[C@H]1O2 | 29 | 5 |
| dimethylamine | CN(C)C(O)/C=C/CCO | 26 | -11 |
| diazomethane | O=C[C@H]1CN=N[C@@H]1CCO | 14 | -35 |
| phosphaethene | CPOCC/C=C/C=O | 28 | -36 |
| hydrogen fluoride | O/C=C\C(F)CCO | 22 | -3 |
| boron trifluoride | O=CCC1CC[O+]1[B-](F)(F)F | 61 | -8 |